Computed activation energies (electronic energies, gas phase; relative to separate molecules; ±0.9 kcal/mol)

Start: C1=CCC=C1.FC(F)(F)c1ccccn1
→ FC(F)(F)c1cccc(C2C=CCC2)n1: activation energy 45.3 kcal/mol
→ FC(F)(F)c1cc(C2C=CCC2)ccn1: activation energy 45.4 kcal/mol
→ FC(F)(F)[C@@H]1N=CC=C[C@H]1C1C=CC=C1: activation energy 46.3 kcal/mol
→ FC(F)(F)c1ncccc1C1C=CCC1: activation energy 50.9 kcal/mol
Start: C1=CCC=C1.C=Cc1ccccn1
→ C1=C[C@@H]2C[C@H]1C[C@@H]2c1ccccn1: activation energy 14.9 kcal/mol
→ C=C[C@@]12C=C[C@@H](C=N1)[C@H]1C=CC[C@H]12: activation energy 29.8 kcal/mol
→ C1=C[C@@H]2C(=CC[C@@H]3C=CC[C@H]23)N=C1: activation energy 30.6 kcal/mol
→ C=C[C@@]12N=CC=C[C@@H]1[C@@H]1C=C[C@H]2C1: activation energy 34.8 kcal/mol
Start: C1=CCC=C1.c1ccc(C2CO2)nc1
→ C1=C[C@@H]2[C@H](C1)[C@@H]1C=C[C@@]2([C@H]2CO2)N=C1: activation energy 29.4 kcal/mol
→ C1=C[C@H]2C[C@@H]1[C@@H]1C=C([C@@H]3CO3)N=C[C@@H]12: activation energy 31.5 kcal/mol
→ C1=C[C@H]2C[C@@H]1[C@H]1C=C([C@H]3CO3)N=C[C@H]12: activation energy 33.0 kcal/mol
→ C1=C[C@@H]2[C@@H]3C=C[C@@H](C3)[C@]2([C@H]2CO2)N=C1: activation energy 34.8 kcal/mol
→ C1=C[C@@H]([C@H]2O[C@H]2c2ccccn2)CC1: activation energy 54.4 kcal/mol
Start: C1=CCC=C1.FC(F)(F)Oc1ccccn1
→ FC(F)(F)Oc1cccc(C2C=CCC2)n1: activation energy 43.1 kcal/mol
Start: C1=CCC=C1.Clc1ccccn1
→ ClC1=N[C@@H]2C=C[C@H]1[C@H]1C=CC[C@H]12: activation energy 25.3 kcal/mol
→ ClC1=C[C@@H]2[C@H](C=N1)[C@H]1C=C[C@@H]2C1: activation energy 31.6 kcal/mol
→ Cl[C@@]12N=CC=C[C@@H]1[C@@H]1C=C[C@H]2C1: activation energy 31.6 kcal/mol
→ Clc1cccc(C2C=CCC2)n1: activation energy 43.6 kcal/mol
→ Clc1ccc(C2C=CCC2)cn1: activation energy 47.2 kcal/mol
→ Clc1ncccc1C1C=CCC1: activation energy 47.7 kcal/mol
→ Cl[C@@H]1N=CC=C[C@H]1C1C=CC=C1: activation energy 50.8 kcal/mol
→ ClC1(C2C=CC=C2)CC=CC=N1: activation energy 50.9 kcal/mol
Start: C1=CCC=C1.c1ccc(-c2cccs2)nc1
→ C1=C[C@@H]2[C@@H]3C=C[C@@H](C3)[C@]2(c2ccccn2)S1: activation energy 27.9 kcal/mol
Start: C1=CCC=C1.FC(F)c1ccccn1
→ FC(F)[C@@]12C=C[C@@H](C=N1)[C@H]1C=CC[C@H]12: activation energy 29.6 kcal/mol
→ FC(F)C1=C[C@@H]2[C@H](C=N1)[C@H]1C=C[C@@H]2C1: activation energy 29.9 kcal/mol
→ FC(F)C1=C[C@@H]2[C@H](C=N1)[C@@H]1C=C[C@H]2C1: activation energy 32.2 kcal/mol
→ FC(F)C1=C[C@@H]2C=CN1[C@H]1C=CC[C@@H]21: activation energy 36.2 kcal/mol
Start: C1=CCC=C1.CC(=O)c1ccccn1
→ CC(=O)C1=C[C@@H]2[C@H](C=N1)[C@@H]1C=C[C@H]2C1: activation energy 31.0 kcal/mol
Start: CNC.O=[N+]([O-])c1ccccn1
→ CN(C)c1ccccn1.O=NO: activation energy 19.7 kcal/mol
→ CN(C)[N+]([O-])(O)c1ccccn1: activation energy 39.6 kcal/mol
Start: Brc1ccccn1.CNC
→ C[N+](C)=C1C=CCC=N1.[Br-]: activation energy 40.4 kcal/mol
→ CN(C)C1C=CNC(Br)=C1: activation energy 47.0 kcal/mol
→ CN(C)C1C=CCN=C1Br: activation energy 47.5 kcal/mol
→ CN(C)[C@@H]1C=C[C@@H](Br)N=C1: activation energy 49.1 kcal/mol
→ CN(C)C1(Br)CC=CC=N1: activation energy 56.2 kcal/mol
→ CNCC1(Br)C=CCC=N1: activation energy 59.2 kcal/mol
→ CNCC1C=CCN=C1Br: activation energy 61.6 kcal/mol
→ CN(C)C1C=NC(Br)=CC1: activation energy 62.5 kcal/mol
Start: CBC.CP(C)c1ccccn1
→ CB(C)[C@@H]1C=CC=N[C@H]1P(C)C: activation energy 21.5 kcal/mol
→ CB(C)C1C=CCN=C1P(C)C: activation energy 32.3 kcal/mol
→ CBCC1C=CCC(P(C)C)=N1: activation energy 58.5 kcal/mol
→ CBCC1(P(C)C)C=CCC=N1: activation energy 62.9 kcal/mol
Start: CBC.COCc1ccccn1
→ COC[C@@H]1C=C[C@@H](B(C)C)C=N1: activation energy 33.4 kcal/mol
→ C[O+]1CC2=NCC=CC2[B-]1(C)C: activation energy 33.5 kcal/mol
→ C[BH-]1C2C(=NC=CC2C)C[O+]1C: activation energy 44.5 kcal/mol
→ COCC1=CC(B(C)C)C=CN1: activation energy 57.5 kcal/mol
→ CBC[C@@H]1C=C[C@@H](COC)N=C1: activation energy 61.3 kcal/mol